[R]C#N with hydrazine (addition): computed barriers against R (gas phase, no zero-point energy; relative to separate molecules; closed-shell steps only; lowest routes found; machine-learned potential, ±0.6 kcal/mol)

R = trifluoromethoxy: N#COC(F)(F)F.NN → N=C(NN)OC(F)(F)F

barrier relative to R = H, reaction energy (kcal/mol)
R = 4-cyanophenyl, -1.9, -18.2
R = 4-aminophenyl, 1.4, -15.9
R = trifluoromethoxy, -19.3, -37.7
R = cyclopropyl, 1.7, -16.2
R = methylsulfonyl, -16.5, -30.4
R = H, 0.0, -18.6
R = cyclobutyl, 6.3, -15.5
R = ethyl, 3.3, -14.8
R = isopropyl, 3.7, -14.9
(R = H: 49.4 kcal/mol)